Computed reactions, easiest found (electronic energies, gas phase; relative to separate molecules; products apart, ions in contact; closed-shell steps only; from a machine-learned potential)

Start: C#CCC(C#N)Cc1ccccc1

| product | barrier (kcal/mol) | reaction energy (kcal/mol) |
|---|---|---|
| N#C[C@@H]1C=C=C[C@]2(C=CC=CC2)C1 | 76 ± 2 | 43 ± 1 |
| N#C[C@@H]1C=C=C[C@H]2CC=CC=C2C1 | 81 ± 1 | 27 ± 1 |


Start: C=C(C)CC(C#N)Oc1ccccc1

| product | barrier (kcal/mol) | reaction energy (kcal/mol) |
|---|---|---|
| C=C(C)C[C-](C#N)/[O+]=C1/C=CC=CC1 | 63 ± 1 | 58 ± 2 |
| C=C(C)CC(=O)C#N.c1ccccc1 | 105 ± 1 | 8 ± 1 |


Start: CC(C#N)CF

| product | barrier (kcal/mol) | reaction energy (kcal/mol) |
|---|---|---|
| C=C(C)C#N.F | 63 ± 1 | 10 ± 1 |
| CC(=C=N)CF | 90 ± 1 | 25 ± 1 |
| F.N#CC1CC1 | 91 ± 1 | 18 ± 1 |
| CC(F)CC#N | 92 ± 1 | -4 ± 1 |
| CCC(F)C#N | 100 ± 1 | 3 ± 1 |
| C/C=C\F.[C-]#[NH+] | 102 ± 1 | 44 ± 1 |
| [C-]#[N+]CCCF | 114 ± 1 | 22 ± 1 |
| C[C@@H]1C(=N)[C@H]1F | 114 ± 1 | 43 ± 1 |


Start: N#CC(CB(O)O)OC(F)(F)F

| product | barrier (kcal/mol) | reaction energy (kcal/mol) |
|---|---|---|
| C=CC#N.OB(O)OC(F)(F)F | 42 ± 1 | -13 ± 1 |
| N#CC(CB(O)F)OC(O)(F)F | 56 ± 1 | -5 ± 1 |
| N#C/C=C/B(O)O.OC(F)(F)F | 63 ± 1 | 8 ± 1 |
| N=C1OB(O)CC1OC(F)(F)F | 64 ± 1 | 0 ± 1 |
| N#CC1CC(F)(F)O1.OB(O)F | 77 ± 1 | -10 ± 1 |


Start: O=S(=O)([O-])OCC(F)(F)F

| product | barrier (kcal/mol) | reaction energy (kcal/mol) |
|---|---|---|
| O=S1(=O)OCC(F)(F)O1.[F-] | 55 ± 1 | 47 ± 1 |
| O=CC(F)(F)F.O=S([O-])O | 72 ± 1 | 31 ± 1 |
| O=CC(F)(F)F.O=[SH](=O)[O-] | 75 ± 1 | 24 ± 1 |
| F.O=S(=O)([O-])OC=C(F)F | 78 ± 1 | 17 ± 1 |
| O=S(=O)([O-])OC(F)(F)CF | 81 ± 1 | 1 ± 1 |
| F.O=S1(=O)O[CH-]C(F)(F)O1 | 89 ± 1 | 42 ± 1 |
| C=O.O=S(=O)([O-])C(F)(F)F | 100 ± 1 | 21 ± 1 |
| C=O.O=S([O-])OC(F)(F)F | 113 ± 1 | 18 ± 1 |


Start: CSCC(C#N)CO

| product | barrier (kcal/mol) | reaction energy (kcal/mol) |
|---|---|---|
| C=O.CSCC=C=N | 54 ± 1 | 44 ± 1 |
| C=C(C#N)CSC.O | 66 ± 1 | 11 ± 1 |
| C=C(C#N)CO.CS | 69 ± 1 | 22 ± 1 |
| C=S.CC(C#N)CO | 81 ± 2 | 24 ± 1 |
| CSCC1COC1=N | 82 ± 1 | 12 ± 1 |
| CSCC(=C=N)CO | 92 ± 1 | 24 ± 1 |
| N=C1CSCC1CO | 93 ± 1 | -2 ± 1 |
| C=O.CSCCC#N | 96 ± 1 | 19 ± 1 |


Start: CC1=CCN(C=C=O)N1

| product | barrier (kcal/mol) | reaction energy (kcal/mol) |
|---|---|---|
| CC(=N)C1CN=CC1=O | 15 ± 1 | -49 ± 1 |
| CC1=CCN=CC(=O)N1 | 36 ± 2 | -53 ± 1 |
| C=C=O.Cc1ccn[nH]1 | 44 ± 1 | -29 ± 1 |
| C=C/C(C)=[NH+]\[N-]C=C=O | 50 ± 2 | 18 ± 1 |
| CC1=[NH+]N(C#C[O-])CC1 | 51 ± 1 | 35 ± 1 |
| CC(=N)CCN=C=C=O | 51 ± 1 | 0 ± 1 |


Start: CO[N+](=O)[O-].Nc1ccccc1

| product | barrier (kcal/mol) | reaction energy (kcal/mol) |
|---|---|---|
| CO.O=[N+]([O-])Nc1ccccc1 | 38 ± 1 | -7 ± 1 |
| CON1O[C@@H]2C=CC=C[C@]2(N)O1 | 44 ± 1 | 21 ± 1 |
| CON1O[C@H]2C=C(N)C=C[C@H]2O1 | 45 ± 1 | 23 ± 1 |
| CON1O[C@@H]2C=CC=C(N)[C@@H]2O1 | 46 ± 1 | 22 ± 1 |